SC1CO1 with 6 partners: lowest computed barriers found (gas phase, no zero-point energy; reactants and products apart; ±0.6 kcal/mol)

barrier and reaction energy in kcal/mol
hydrogen cyanide → N#CC(S)CO   39.4   -40.5
trimethylamine → C[N+](C)(C)CC([O-])S   17.6   -2.7
ethanol → CCOC(S)CO   34.0   -33.0
1-methoxybutadiene → C=CC[C@H](OC)S[C@H]1CO1   40.2   -17.3
diazomethane → C=NN=C.O=CS   35.0   -26.4
aniline → N[C@]1(S[C@@H]2CO2)C=CC=CC1   45.1   12.8